Reactions found by calculation (gas phase, electronic energies; relative to separate molecules; closed-shell steps only; ±0.8 kcal/mol)

B1OCN=C1[CH3:1].C([NH2:2])#[C:3]C1CC1>>B1OCN=C1[CH2:1]/[C:3](=[C-]\[NH3+:2])C1CC1
broken C1-H4; formed C1-C3, H4-N2
barrier 66.1 kcal/mol, energy change 18.6 kcal/mol